Computed activation energies (electronic energies, gas phase; ±0.02 eV)

C=C(C)OC(C)=C=CCN

| product | barrier (eV) | kind |
|---|---|---|
| CC#CC(CN)CC(C)=O | 1.28 | [3,3] sigmatropic shift |
| C#CC(C)OC(=C)C.C=N | 2.29 |  |
| C=C=C=CCN.CC(C)=O | 2.33 | loss of acetone |
| C#CC.CC(O)=C=CCN | 3.57 |  |
| C=C1CC(CN)C=C(C)O1 | 4.37 |  |

---

COC(C)(O)NO

| product | barrier (eV) | kind |
|---|---|---|
| CC(=O)NO.CO | 1.60 | loss of methanol |
| COC(C)=O.NO | 1.76 |  |
| C/C(O)=N/O.CO | 2.02 | loss of methanol |
| C/C(O)=N\O.CO | 2.22 | loss of methanol |
| CO/C(C)=N\O.O | 2.27 | loss of water |
| CNC(O)(O)OC | 3.12 |  |